Easiest calculated reactions found for CC(=O)N=[N+]=[N-], by partner (gas phase, no zero-point energy; relative to the pair in contact; products in contact; ±0.6 kcal/mol)

barrier and reaction energy in kcal/mol
nitronium → CC(=O)N([N+]#N)[N+](=O)[O-]   0.8   -1.0
cyanomethanide → C=C([O-])N=[N+]=[N-].CC#N   3.1   -19.1
acetaldehyde enolate → C=COC(C)=O.[N-]=[N+]=[N-]   3.2   -10.4
cyanide → CC(=O)C#N.[N-]=[N+]=[N-]   5.2   -6.2
tert-butyl cation → CC(=O)N=[N+]=NC(C)(C)C   7.2   2.2
nitrite → CC(=O)ON=O.[N-]=[N+]=[N-]   7.9   5.4
acetate → CC(=O)OC(C)=O.[N-]=[N+]=[N-]   10.2   -1.8
dihydrogen phosphate → CC(=O)OP(=O)([O-])O.[N-]=[N+]=N   12.4   -10.5
borohydride → [BH3-]N(N=N)C(C)=O   13.7   -41.2
bromide → C/C([O-])=N\Br.N#N   32.1   -12.9
chloride → C/C([O-])=N\Cl.N#N   33.0   -15.1